Computed reactions, easiest found (electronic energies, gas phase; reactants and products apart; closed-shell steps only)

Start: CN.[SiH3]CS

| product | barrier (eV) | reaction energy (eV) | kind |
|---|---|---|---|
| CN[SiH2]CS.[H][H] | 1.58 ± 0.02 | -0.40 ± 0.02 |  |
| CN[SiH3].CS | 1.78 ± 0.02 | -0.51 ± 0.02 |  |

Start: C=C(C)CN=[N+]=[N-].CN

| product | barrier (eV) | reaction energy (eV) | kind |
|---|---|---|---|
| C=C(C)CN[N+](=[N-])NC | 2.24 ± 0.03 | +1.18 ± 0.03 | addition |

Start: C=N/C=C1\CON=CC1CC

| product | barrier (eV) | reaction energy (eV) | kind |
|---|---|---|---|
| [CH2-]/[NH+]=C/C1=CON=CC1CC | 1.95 ± 0.03 | +1.00 ± 0.03 | [1,4] hydrogen shift |
| C=N[C@H]1C(=C)[C@@H](CC)[C@H]1N=O | 2.42 ± 0.03 | +1.42 ± 0.03 | [3,3] sigmatropic shift |
| C=C1/C=N\CO/N=C\C1CC | 2.57 ± 0.04 | +0.08 ± 0.03 | [1,5] shift of a group |
| C=N/C=C1\CON[C]C1CC | 3.28 ± 0.03 | +1.48 ± 0.03 | [1,2] hydrogen shift |
| C=N/C=C1/[C@H](CC)C=N[C@H]1O | 3.64 ± 0.09 | -1.51 ± 0.03 |  |
| C=N/C=C(C)/C(=C\N=O)CC | 4.01 ± 0.03 | +0.69 ± 0.09 |  |

Start: CSC1=CC(C)CN(O)C1

| product | barrier (eV) | reaction energy (eV) | kind |
|---|---|---|---|
| CSC1=CC(C)CN=C1.O | 2.61 ± 0.03 | -1.06 ± 0.03 | loss of water |
| CSC1=C[C-](C)C[NH+](O)C1 | 2.99 ± 0.03 | +2.28 ± 0.03 | hydrogen shift |
| C=S.CC1C=CCN(O)C1 | 3.41 ± 0.09 | +1.23 ± 0.03 |  |
| CS/C(C)=C/C(C)CN=O | 4.58 ± 0.03 | +0.93 ± 0.03 |  |
| CS/C(=C/C(C)C)CN=O | 4.62 ± 0.03 | +0.91 ± 0.03 |  |

Start: C1=CCC=C1.SCS

| product | barrier (eV) | reaction energy (eV) | kind |
|---|---|---|---|
| SCSC1C=CCC1 | 1.38 ± 0.02 | -0.81 ± 0.02 | addition |
| S[CH-][SH+]C1C=CCC1 | 1.90 ± 0.02 | +1.31 ± 0.02 | addition |
| SC(S)C1C=CCC1 | 2.00 ± 0.09 | -0.90 ± 0.02 | addition |
| SCSC1CC=CC1 | 2.03 ± 0.03 | -0.84 ± 0.02 | addition |

Start: C=C(O)C(F)=C=NCC

| product | barrier (eV) | reaction energy (eV) | kind |
|---|---|---|---|
| CCC/C(O)=C(/F)C#N | 2.07 ± 0.09 | -1.55 ± 0.03 | [1,5] shift of a group |
| C=C1O/C(=N\CC)C1F | 2.63 ± 0.03 | -0.38 ± 0.03 |  |